Isomers, calculated energies in kcal/mol (gas phase, no zero-point energy; best shapes found; from a machine-learned potential)

CNC1=C(Br)CC1(F)Br < CNC1=C(F)CC1(Br)Br < CN=C=C(Br)CC(F)Br < C=C(Br)/C(NC)=C(\F)Br ≈ C=C(Br)/C(NC)=C(/F)Br
0, 4 ± 1, 5 ± 1, 6 ± 1, 6 ± 1

CC(=O)OCC(O)=S < CC1(O)OCC(=S)O1 < CC(=O)SC(=O)CO < CC(=O)OC(=S)CO < CC(=O)O/C(S)=C\O ≈ CC(=O)O/C(S)=C/O
0, 7 ± 1, 8 ± 1, 12 ± 1, 14 ± 1, 14 ± 1

N#CC1CCNC1 < N=C1[C@@H]2CN[C@H]1C2 < N=C1[C@H]2CNC[C@@H]12 < C=CNCC=C=N ≈ C=NCCC=C=N < [C]1N[C@@H]2C[C@H]1CN2 < N#C[C-]1CC[NH2+]C1 < N#CC1[CH-]C[NH2+]C1
0, 33 ± 1, 36 ± 1, 38 ± 1, 38 ± 1, 43 ± 1, 52 ± 1, 67 ± 1

CS[C@@H]1NSC(=S)[C@@]1(N)CN < CSC1NSC(SCN)=C1N < C[NH+]1SC(SCN)=C(N)C1[S-] < CSC1=C(N)[C-](SCN)[SH+]N1
0, 6 ± 1, 23 ± 1, 47 ± 1

C#CC(C)/C(C)=N/C=S < C#CC(C)C(=C)/N=C\S < C#C[C@@H]1C[C@]1(C)/N=C\S
0, 6 ± 1, 14 ± 1

N#CN1CCC(=S)C1=S < C=CC(=C=S)SNC#N < S=C=C1CCN=C=NS1 < C=CN=C=NSC#CS < [N-]=C=NCCC(=S)C#[S+]
0, 32 ± 1, 37 ± 1, 58 ± 1, 58 ± 2

C/N=C(\F)CCOC=O < C=NC1(F)CCOCO1 < C=NC(=O)CCOCF < C=NC(F)(CC=O)OC < C=CC(F)(N=C)OCO < C=[N+]=C(F)CCOC[O-]
0, 13 ± 1, 15 ± 1, 21 ± 1, 27 ± 1, 91 ± 1

C[C@@H](NO)O[C@H](C)C(=O)S < C[C@@H](NO)O[C@H](C)C(O)=S < C/C(OC(C)NO)=C(/O)S
0, 4 ± 1, 15 ± 1

CC(=N)C(S)(OC=O)[SH]=O < C/C(N[SH]=O)=C(/S)OC=O < C/C(NOS)=C(/S)OC=O
0, 1 ± 1, 32 ± 1

CC[C@@]1(C)C(=O)N(C)[C@@H]1CO < CC[C@@]1(C)C(=O)N(O)C[C@@H]1C < CCC1(C)CCON(C)C1=O < C=CC(C)(CC)C(=O)N(C)O
0, 11 ± 1, 24 ± 1, 37 ± 1